Easiest reactions found, calculated (gas phase, no zero-point energy; closed-shell steps only; ±1 kcal/mol)

{
  "reactant": "C#CCC1=CC1c1ccc(C#N)cc1",
  "reactions_kcal_mol": [
    {
      "product": "C#CCC#CCc1ccc(C#N)cc1",
      "barrier": 57.8,
      "reaction_energy": -14.2
    },
    {
      "product": "C#C/C=C\\C=C\\c1ccc(C#N)cc1",
      "barrier": 62.5,
      "reaction_energy": -38.1
    }
  ]
}